Calculated barriers (gas phase, electronic energies; from a machine-learned potential, ±0.03 eV)

product, barrier (eV)

From NC(=O)C1CCC=C1F
N=C(O)C1CCC=C1F	2.05
FC1=CCCC1.N=C=O	2.60
N[C@]1(O)[C@H]2CC=C[C@]21F	2.83
FC1=CCC=C1.NC=O	2.87
N.O=C=C1CCC=C1F	3.26